Isomers, calculated energies in eV (electronic energies, gas phase; best shapes found)

| isomer | energy |
|---|---|
| COC(Cl)/C=C\C=O | 0.00 |
| CO/C=C/C(Cl)=C/O | 0.13 ± 0.02 |
| COC(Cl)C=C=CO | 0.94 ± 0.02 |

---

| isomer | energy |
|---|---|
| C=C(C=O)C1=C(C)SC(C)C1 | 0.00 |
| C=CC/C(C(=C)C=O)=C(/C)S | 1.08 ± 0.03 |
| C=CC/C(C(=C)S)=C(/C)C=O | 1.15 ± 0.03 |
| C=C/C=C(C(C)=[SH+])\C(C)=C/[O-] | 2.54 ± 0.09 |

---

| isomer | energy |
|---|---|
| C=C=C(C=O)CCCO | 0.00 |
| CC#CCC(C=O)CO | 0.08 ± 0.02 |
| C=C=C1C[C@H](CO)[C@H]1O | 0.75 ± 0.02 |

---

| isomer | energy |
|---|---|
| ClCC=C=CBr | 0.00 |
| C#CC(Br)CCl | 0.02 ± 0.02 |
| C#CCC(Cl)Br | 0.04 ± 0.02 |